Computed reactions, easiest found (electronic energies, gas phase; relative to separate molecules; products apart, ions in contact; closed-shell steps only)

product, barrier, reaction energy (kcal/mol)

**CO[C@]1(OC=O)[C@H](C)[C@@H]1C**
COC1=C(C)C1C.O=CO	52.8 ± 0.5	+37.3 ± 0.4

---

**C/C(CO)=N/P.CC1=CNN1N**
C/C(CO)=N/PC1(C)CNN1N	35.5 ± 0.9	-26.9 ± 0.8

---

**CC1(CC2(N)CC2)CC=N1**
C=C/N=C(\C)CC1(N)CC1	35.8 ± 0.7	-5.0 ± 0.7
C=C/N=C(/C)CC1(N)CC1	37.9 ± 0.7	-3.0 ± 0.7
C#N.C=C(C)CC1(N)CC1	51.9 ± 2.1	+2.9 ± 0.7
C[C@@]1(C[C@]2([NH3+])[CH-]C2)CC=N1	77.8 ± 0.7	+66.9 ± 0.7
CC1(C)CC2(CC2)NC=N1	80.8 ± 0.8	-28.7 ± 0.7

---

**CONC(=O)NF**
CO[NH2+]/C([O-])=N/F	41.7 ± 0.5	+20.4 ± 0.5
CON/C(O)=N\F	41.8 ± 0.5	+2.7 ± 0.5
CON=C=O.NF	44.2 ± 0.5	+23.8 ± 0.5
CO/N=C(/O)NF	44.4 ± 0.5	+5.1 ± 0.5

---

**NC(=O)Nc1ccc(C(F)(F)F)cc1**
N/C(O)=N\c1ccc(C(F)(F)F)cc1	43.0 ± 1.0	+11.3 ± 1.0
N.O=C=Nc1ccc(C(F)(F)F)cc1	46.6 ± 1.0	+22.6 ± 1.0
N=C(O)Nc1ccc(C(F)(F)F)cc1	47.3 ± 1.0	+15.0 ± 1.0
N=C=O.Nc1ccc(C(F)(F)F)cc1	52.5 ± 1.0	+19.3 ± 1.0
NC(=O)/N=C1\C=CC(C(F)(F)F)=CC1	78.8 ± 1.0	+29.4 ± 1.0

---

**FC(F)(F)Oc1ccc[nH]1.[CH2-][S+](C)C**
C[S+](C)C.FC(F)(F)Oc1ccc[n-]1	-3.0 ± 1.0	-14.4 ± 1.0

---

**C/C=C1\CCC(F)(Cl)N1**
C/C=C1\CCC(F)=N1.Cl	29.1 ± 0.6	+12.0 ± 0.6
C/C=C1\CC=C(F)N1.Cl	31.6 ± 0.6	+24.7 ± 0.6
C/C=C1\CCC(Cl)=N1.F	48.5 ± 0.6	+10.4 ± 0.6
C/C=C1\CC=C(Cl)N1.F	48.8 ± 0.6	+20.1 ± 0.6
CCC1=NC(F)(Cl)CC1	70.1 ± 0.6	-4.5 ± 0.6

---

**COCNC(=O)NOC(F)(F)F**
COCN/C(O)=N\OC(F)(F)F	44.4 ± 0.8	+8.0 ± 0.8
COC[NH2+]/C([O-])=N/OC(F)(F)F	49.6 ± 0.8	+26.6 ± 0.8
COC/N=C(/O)NOC(F)(F)F	52.5 ± 0.9	+17.3 ± 0.8
C=NC(=O)NOC(F)(F)F.CO	53.5 ± 0.8	+25.9 ± 0.8
COCNOC(F)(F)F.N=C=O	77.0 ± 0.8	+19.2 ± 0.8
C=O.COC(=N)NOC(F)(F)F	93.5 ± 0.8	+31.5 ± 0.8